Computed reactions, easiest found (gas phase, no zero-point energy; relative to separate molecules; ±0.6 kcal/mol)

{"reactant": "C=CC=C.C=CCN", "reactions_kcal_mol": [{"product": "NCC1CC=CCC1", "barrier": 23.7, "reaction_energy": -43.9, "type": "[4+2] cycloaddition"}, {"product": "C=CC(C)C/C=C\\N", "barrier": 34.5, "reaction_energy": -27.4, "type": "addition"}, {"product": "C=C=CCC(C)CN", "barrier": 46.3, "reaction_energy": -11.4, "type": "addition"}, {"product": "C=CCCNCC=C", "barrier": 48.8, "reaction_energy": -14.4, "type": "addition"}]}

{"reactant": "C=CC=C.C=C[Si](C)(C)C", "reactions_kcal_mol": [{"product": "C[Si](C)(C)C1CC=CCC1", "barrier": 21.9, "reaction_energy": -41.8, "type": "[4+2] cycloaddition"}, {"product": "C=CC(C)C(=C)[Si](C)(C)C", "barrier": 90.0, "reaction_energy": -21.5, "type": "addition"}]}

{"reactant": "C=CC=C.C=Cc1ccc(C)cc1", "reactions_kcal_mol": [{"product": "C=C[C@H]1CC=C2C=CC(C)=C[C@H]2C1", "barrier": 31.4, "reaction_energy": -12.5, "type": "[4+2] cycloaddition"}, {"product": "C=C[C@]12C=CC(C)=C[C@H]1CC=CC2", "barrier": 39.6, "reaction_energy": -5.8, "type": "[4+2] cycloaddition"}, {"product": "C=C=CCC1CC(C=C)=CC=C1C", "barrier": 61.7, "reaction_energy": 18.8, "type": "addition"}]}